[1,3] hydrogen shift: 14 computed examples (electronic energies, gas phase; closed-shell steps only; machine-learned potential, ±0.02 eV)

(barrier, reaction energy; eV)
C=C=C(O)SC(=C=O)NN>>C=CC(=O)SC(=C=O)NN  2.00  -1.22
NC/C(S)=C/Cl>>N/C=C(\S)CCl  2.85  -0.32
CC1=NSCN1>>C=C1NCSN1  3.12  0.85
C=CC(C)N(CC)CS>>C=CC(C)[NH+](CC)C[S-]  1.17  0.70
OC/C(O)=C(Br)\N=C\S>>OC/C(O)=C(/Br)NC=S  1.46  0.00
Cc1ccnnc1N>>CC1C=CN=NC1=N  3.82  1.54
C=C(NC)C(C)(CF)CCl>>C/N=C(/C)C(C)(CF)CCl  2.96  0.16
CC1=NCC1(C)F>>C=C1NCC1(C)F  3.29  0.24
CC(C)=C(CCN)N[SiH3]>>CC(C)/C(CCN)=N/[SiH3]  2.98  0.04
C=C(CO)NC(N)=O>>C/C(CO)=N/C(N)=O  2.75  -0.06
CCSC(C(C)=N)C1CC1>>CCS/C(=C(\C)N)C1CC1  3.90  -0.03
N[C@@H]1O[C@]1(N)S>>N[C@@H]1O[C@]1([NH3+])[S-]  1.46  0.91
CC1=C=CC(N)CN1>>CC1=NCC(N)C=C1  3.40  -1.87
CC/N=C1/CCS1>>CCNC1=CCS1  3.56  0.52